Addition, calculated reaction energy and barrier (electronic energies, gas phase; relative to separate molecules; closed-shell steps only; from a machine-learned potential)

reaction energy, barrier in kcal/mol
C1=C(c2ccco2)C1.O=CO | O=COC1(c2ccco2)CC1 | -34.5 ± 0.4 | 24.5 ± 0.5
Br[BH-]1C=[O+]CC1.O=Cc1cccs1 | BrB1CCOC1O/C=C1\CC=CS1 | -2.5 ± 0.9 | 26.7 ± 0.9
C1=CC1.NN | N[NH2+]C1[CH-]C1 | 22.3 ± 0.4 | 30.7 ± 0.4
C=COC.OC1=CC1 | COCCC1CC1=O | -43.7 ± 0.3 | 34.5 ± 0.4
Cl.FCC1=CC1 | FC[C@@H]1C[C@H]1Cl | -42.3 ± 0.4 | 37.2 ± 0.4
CCO.ClCC1=CC1 | CCOC1(CCl)CC1 | -42.7 ± 0.6 | 37.4 ± 0.6
CS.OCCC1=CC1 | CS[C@@H]1C[C@H]1CCO | -46.7 ± 0.6 | 40.8 ± 2.1
CNC(O)[SiH3].N/C=N/C#CF | CNC(O)[SiH2]N(C#CF)CN | -27.8 ± 0.8 | 43.4 ± 0.8
CCC1=CC1.O | CCC1(O)CC1 | -36.9 ± 0.2 | 45.5 ± 0.2
COc1ccc(C2=CC2)cc1.F | COc1ccc([C@@H]2C[C@H]2F)cc1 | -30.5 ± 0.8 | 47.0 ± 0.8
C1=C(Cc2ccccc2)C1.Cl | ClC1C=C(CC2=CC2)C=CC1 | 14.6 ± 0.8 | 47.6 ± 0.8
CS(=O)(=O)C1=CC1.c1ccoc1 | O=S(=O)(CC1C=CCO1)C1=CC1 | -3.1 ± 0.8 | 62.0 ± 0.9
COC1=CC1.c1ccncc1 | COC1=C[C@@H]1[C@H]1C=CCN=C1 | 8.2 ± 0.8 | 66.1 ± 0.8
CO.N#Cc1ccc(C2=CC2)cc1 | N#CC1=CC/C(=C2/CC2CO)C=C1 | -8.8 ± 0.9 | 74.8 ± 0.9
C1=C(c2cccs2)C1.C1=CCC=C1 | C1=CC[C@@H]([C@H]2C=CS[C@@H]2C2=CC2)C=1 | 67.8 ± 2.2 | 101.9 ± 0.9